Calculated relative energies of isomers, kJ/mol (gas phase, no zero-point energy; best shapes found; ±2 kJ/mol)

N=C1C=CCCC1N < NC1=CC=CCC1N < CC/C=C\C(=N)C=N < N=C/C=C\CCC=N
0, 10, 86, 98